Calculated reactions, lowest barriers found (gas phase, electronic energies; relative to separate molecules; ±4 kJ/mol)

{"reactant": "C=N/C=C(/CC)C(=C)C", "reactions_kj_mol": [{"product": "CCC1=C(C)CCN=C1", "barrier": 98, "reaction_energy": -100, "type": "ring closure (ring of 6)"}, {"product": "C#[N+][CH-]C(CC)C(=C)C", "barrier": 266, "reaction_energy": 124, "type": "[1,4] hydrogen shift"}]}
{"reactant": "C=[N+](C)[O-].O=C=CCCc1ccccc1", "reactions_kj_mol": [{"product": "CN1CO/C(=C\\CCc2ccccc2)O1", "barrier": 26, "reaction_energy": -93, "type": "[3+2] cycloaddition"}, {"product": "CN(O)CC(C=C=O)Cc1ccccc1", "barrier": 185, "reaction_energy": -90, "type": "addition"}]}